Calculated reaction path (electronic energies, gas phase; machine-learned potential, ±3 kJ/mol)

CS/C=C(\B(O)O)C1CC1 → CC/C=C(\C=[S+]\C)B([O-])O

Reactant (Å):
C -0.2 -0.0 -2.5
C -1.5 -0.2 -1.8
C -0.3 -0.9 -1.3
C 0.4 -0.4 -0.0
C -0.3 0.1 1.0
B 2.0 -0.4 -0.0
O 2.7 -0.2 1.1
O 2.7 -0.7 -1.2
S 0.2 0.7 2.5
C -1.3 1.2 3.2
H -0.1 -0.5 -3.5
H 0.2 1.0 -2.4
H -1.9 0.6 -1.2
H -2.3 -0.9 -2.3
H -0.2 -1.9 -1.5
H -1.4 0.1 0.9
H 3.6 -0.3 1.0
H 2.1 -0.8 -1.9
H -1.1 1.6 4.2
H -2.0 0.4 3.3
H -1.7 2.0 2.6

Transition state (Å), 242 kJ/mol above it:
C 0.1 0.0 -2.6
C -1.3 -0.4 -1.8
C -0.3 -1.0 -1.0
C 0.4 -0.5 0.1
C -0.4 0.1 1.1
B 2.0 -0.7 -0.0
O 2.7 -0.6 1.2
O 2.4 -0.8 -1.2
S 0.3 0.7 2.5
C -1.3 1.4 3.2
H 0.0 -0.3 -3.6
H 0.2 1.1 -2.5
H -1.8 0.5 -1.4
H -1.9 -1.0 -2.4
H 0.0 -2.0 -1.4
H -1.5 0.2 1.0
H 3.6 -0.6 1.0
H 1.1 -0.4 -2.2
H -1.0 1.8 4.2
H -2.0 0.6 3.4
H -1.7 2.1 2.6

Product (Å), at 170 kJ/mol:
C -0.7 0.4 -3.0
C -1.0 -0.5 -1.8
C 0.3 -0.9 -1.1
C 0.7 -0.6 0.2
C -0.1 0.2 1.0
B 2.2 -1.1 0.5
O 2.5 -0.9 1.9
O 2.9 -1.7 -0.4
S 0.3 0.6 2.6
C -1.2 1.6 3.0
H -1.6 0.6 -3.5
H -0.3 1.3 -2.6
H -1.7 -0.1 -1.1
H -1.4 -1.5 -2.2
H 1.0 -1.4 -1.7
H -1.1 0.5 0.6
H 3.4 -1.2 2.1
H -0.0 -0.1 -3.7
H -1.0 2.0 4.0
H -2.1 0.9 3.1
H -1.4 2.4 2.3

Bond lengths, start to saddle to product (Å; atoms in order): C1-C3 1.51, 1.95, 2.47; O8-H18 0.96, 1.72, 4.69; C1-H18 2.52, 1.17, 1.09